Lowest calculated barriers found (gas phase, no zero-point energy; products apart; closed-shell steps only; from a machine-learned potential)

CC(=S)S

| product | barrier (kcal/mol) | reaction energy (kcal/mol) |
|---|---|---|
| C=C(S)S | 59.8 ± 0.3 | 9.9 ± 0.3 |
| C=C=S.S | 71.9 ± 0.3 | 30.4 ± 0.3 |
| C.S=C=S | 77.0 ± 0.3 | -6.8 ± 0.3 |

---

CC(=S)Cl

| product | barrier (kcal/mol) | reaction energy (kcal/mol) |
|---|---|---|
| C=C=S.Cl | 48.9 ± 0.3 | 23.3 ± 0.3 |
| C=C(S)Cl | 62.1 ± 0.3 | 8.6 ± 0.3 |

---

C/C(F)=C1\ON(C)CC1C

| product | barrier (kcal/mol) | reaction energy (kcal/mol) |
|---|---|---|
| C=C=C1ON(C)CC1C.F | 74.0 ± 0.7 | 28.6 ± 0.7 |
| CC(F)=C=C(C)CN(C)O | 91.8 ± 0.7 | 24.1 ± 0.7 |

---

[BH3-][N+](C)(C)/C=C/N

| product | barrier (kcal/mol) | reaction energy (kcal/mol) |
|---|---|---|
| [BH3-][N+](C)(C)CC=N | 65.6 ± 0.5 | -1.3 ± 0.5 |
| C[N+]1(C)[BH2-]C1CN | 66.5 ± 0.5 | -7.1 ± 0.5 |
| [BH3-][N+](C)(C)/[C-]=C/[NH3+] | 68.8 ± 0.5 | 61.7 ± 0.5 |
| [BH3-]N(C)C(C)C=[NH2+] | 73.2 ± 0.6 | 49.1 ± 2.1 |
| [BH3-]C(CN)[N+](=C)C | 79.8 ± 2.1 | 25.7 ± 0.5 |
| C=[N+](C)[BH2-]/C=C/N.[H][H] | 87.6 ± 0.5 | 19.1 ± 0.5 |

---

CC(O)=S

| product | barrier (kcal/mol) | reaction energy (kcal/mol) |
|---|---|---|
| CC(=O)S | 29.4 ± 0.3 | -1.9 ± 0.3 |
| C=C(O)S | 65.7 ± 0.3 | 17.3 ± 0.3 |
| C.O=C=S | 80.1 ± 0.3 | -10.8 ± 0.3 |
| C=C=S.O | 83.2 ± 0.3 | 32.4 ± 0.3 |

---

C[Si@H]1CNC=C[C@@H]1N

| product | barrier (kcal/mol) | reaction energy (kcal/mol) |
|---|---|---|
| C[Si@H]1CNC=[C-][C@@H]1[NH3+] | 71.0 ± 0.6 | 70.2 ± 0.6 |
| C[SiH](C)/C(N)=C\C=N | 77.6 ± 2.1 | -5.4 ± 0.6 |
| C[Si@H]1CNC[C@@H]2N[C@@H]21 | 87.4 ± 0.6 | 12.2 ± 0.6 |